Lowest calculated barriers found (gas phase, no zero-point energy; reactants and products apart; closed-shell steps only)

reaction, barrier, reaction energy (kcal/mol)
C#C/N=N/CC.CC(=C=S)C1=NOO1 -> CC[N-][N+]#CC1S/C1=C(/C)C1=NOO1 | 18.2 ± 1.0 | -25.7 ± 1.0
C#C/N=N/CC.CC(=C=S)C1=NOO1 -> CCN=[N+]=C=C/N=C(\O[O-])C(C)=C=S | 26.3 ± 1.0 | -32.7 ± 1.0
B[C@@H](C)[C@@H]1C(=O)[C@H]1C -> BOC(/C=C\C)=C/C | 6.8 ± 0.6 | -46.9 ± 0.6
B[C@@H](C)[C@@H]1C(=O)[C@H]1C -> BC(C)C(=O)/C=C/C | 9.1 ± 0.6 | -28.3 ± 0.6
B[C@@H](C)[C@@H]1C(=O)[C@H]1C -> C[C@@H]1[C@@H]2OB[C@@H](C)[C@@H]12 | 42.2 ± 0.6 | +3.0 ± 0.6
B[C@@H](C)[C@@H]1C(=O)[C@H]1C -> C=CBC/C(O)=C\C | 46.5 ± 0.6 | -25.8 ± 0.6
CC1(F)CC=CCC1 -> CC1=CC=CCC1.F | 55.6 ± 0.6 | +14.6 ± 0.6
CC1(F)CC=CCC1 -> C=C1CC=CCC1.F | 57.0 ± 0.6 | +18.7 ± 0.6
CC1(F)CC=CCC1 -> CC1=CCC=CC1.F | 58.9 ± 0.6 | +14.8 ± 0.6
CC1(F)CC=CCC1 -> C[C@@]1(F)C[C@@H]2CC[C@@H]21 | 89.3 ± 2.1 | +30.6 ± 0.6
CC1(F)CC=CCC1 -> C=C/C=C\C(C)(C)F | 101.6 ± 2.1 | +21.0 ± 0.6
C[C@@H](CN)[C@@H](N)[SiH3] -> C[C@H]1CN[SiH2][C@@H]1N.[H][H] | 47.9 ± 0.5 | 0.0 ± 0.5
C[C@@H](CN)[C@@H](N)[SiH3] -> C[C@@H](CN)[C@@H]([NH3+])[SiH2-] | 56.0 ± 0.5 | +37.5 ± 0.5
C[C@@H](CN)[C@@H](N)[SiH3] -> CC(CN)CN[SiH3] | 59.4 ± 0.5 | -14.7 ± 0.5
C[C@@H](CN)[C@@H](N)[SiH3] -> CC(CN)C[SiH2]N | 66.6 ± 0.5 | -30.9 ± 0.5
C[C@@H](CN)[C@@H](N)[SiH3] -> C=C(C)C(N)[SiH3].N | 73.8 ± 0.6 | +11.6 ± 0.5
C[C@@H](CN)[C@@H](N)[SiH3] -> C[C@@H](CN)[C@H]1N[SiH2]1.[H][H] | 76.3 ± 0.5 | +33.1 ± 0.5
C[C@@H](CN)[C@@H](N)[SiH3] -> CC(C)C(N)[SiH2]N | 78.3 ± 0.5 | -29.2 ± 0.5
C[C@@H](CN)[C@@H](N)[SiH3] -> C=C(C)CN.N[SiH3] | 81.3 ± 0.6 | -1.3 ± 0.5